Calculated barriers (electronic energies, gas phase; closed-shell steps only; from a machine-learned potential, ±0.7 kcal/mol)

CCCC(N)(CBr)C(C)C
→ CCCC(CBr)=C(C)C.N: barrier 79 kcal/mol
→ CCC.CCCC(=N)CBr: barrier 97 kcal/mol
→ CC(C)C(=N)CBr.CCC: barrier 98 kcal/mol